Lowest calculated barriers found (gas phase, electronic energies; products apart; ±2 kJ/mol)

# C/C=C\OC(N)C#N

| product | barrier (kJ/mol) | reaction energy (kJ/mol) | kind |
|---|---|---|---|
| CCC=O.N#CC=N | 157 | 29 |  |
| CC(C=O)N=C=CN | 161 | 73 | [3,3] sigmatropic shift |
| CC=C=O.N=C=CN | 266 | 154 |  |